Calculated reactions, lowest barriers found (electronic energies, gas phase; products apart; from a machine-learned potential)

C#CC1(Cl)C=CO1

| product | barrier (kcal/mol) | reaction energy (kcal/mol) |
|---|---|---|
| C#C/C(Cl)=C\C=O | 21.9 ± 0.5 | -30.8 ± 0.5 |
| C#CC1=CC(Cl)O1 | 55.7 ± 2.1 | -6.8 ± 0.5 |
| ClC=C=C1C=CO1 | 56.5 ± 0.5 | -0.9 ± 0.5 |
| C#C.C#CC(=O)Cl | 69.0 ± 0.5 | +6.7 ± 0.5 |